Loss of hydrogen chloride, calculated barrier and reaction energy (gas phase, no zero-point energy; products apart; closed-shell steps only)

(barrier, reaction energy; kJ/mol)
CC(O)(S)Cl>>CC(O)=S.Cl  124 ± 2  8 ± 1
CC(=O)C1=C[C@@H](S)[C@@H]1Cl>>CC(=O)C1=CC(S)=C1.Cl  287 ± 3  201 ± 3
C=N[C@@]1([C@H](N)Cl)CCC1=C>>C=NC1(C=N)CC=C1C.Cl  253 ± 3  80 ± 3
CC1=CCCN2O[C@@H](Cl)S[C@@H]12>>CC1=C[C@@H]2CN2[C@H]1SC=O.Cl  299 ± 3  -12 ± 3
C[C@@]1(F)CCC[C@@H]1Cl>>CC1(F)C=CCC1.Cl  279 ± 2  72 ± 2
CC/C(=C\C(O)O)CCl>>C=C(C=C(O)O)CC.Cl  256 ± 3  42 ± 3